Isomers, calculated energies in kcal/mol (gas phase, no zero-point energy; best shapes found; ±0.5 kcal/mol)

isomer,energy
COC(C)(OC)C(C)=O,0.0
COC(C)(CC=O)OC,4.6
CO[C@@]1(C)OC[C@]1(C)O,7.2
C=C(O)C(C)(OC)OC,8.9
COC1(OC)CC1(C)O,21.9

isomer,energy
CC[C@@H]1C[C@H](C)CN1C,0.0
C=C(C)CC(CC)NC,12.5
CCC1CC(C)(C)N1C,13.7

isomer,energy
N#Cc1[nH]ccc1Br,0.0
N#CC1=C(Br)CC=N1,17.7
N#CC1=N[C@@H]2C[C@]12Br,65.9